Calculated reaction energies (electronic energies, gas phase; reactants and products apart; closed-shell steps only; machine-learned potential)

CN(C)OC1(O)CCCO1

| product | reaction energy (kcal/mol) |
|---|---|
| CN(C)OC(=O)CCCO | -2.3 ± 0.7 |
| CN(C)O.O=C1CCCO1 | 4.5 ± 0.7 |
| C=NC.OC1(O)CCCO1 | -15.1 ± 0.7 |
| CN(C)OC1=CCCO1.O | 27.2 ± 0.7 |

* * *

C/C=C(C)/C(C)=C\CN

| product | reaction energy (kcal/mol) |
|---|---|
| CC/C(C)=C(C)\C=C/N | -5.3 ± 0.6 |
| CC1=C(C)[C@@H](C)[C@H]1CN | 3.3 ± 0.6 |
| C/C=C(C)/C(C)=[C-]\C[NH3+] | 69.6 ± 0.7 |
| C/C=C(\C)[C@H](C)[C@@H]1CN1 | 11.9 ± 0.6 |
| C.CC=C=C(C)/C=C/N | 23.8 ± 0.6 |

* * *

C[C@H]1CPO[C@@H](S)S1

| product | reaction energy (kcal/mol) |
|---|---|
| CC(S)CPOC=S | 10.0 ± 0.6 |
| CC(CPO)SC=S | 5.4 ± 0.6 |
| C/C=C/POC(S)S | 21.9 ± 0.6 |
| CC(CP)SC(=O)S | 5.6 ± 0.6 |

* * *

C[C@]1(O)C[C@H](F)[Si@H]1N

| product | reaction energy (kcal/mol) |
|---|---|
| C[C@H]1C[C@H](F)[Si@@]1(N)O | -45.4 ± 0.6 |
| C=C1C[C@H](F)[Si@H]1N.O | 12.9 ± 0.6 |
| C[C@@]1(CCF)O[Si@H]1N | -16.5 ± 0.6 |
| CC(=O)[Si@H](N)[C@H](C)F | -9.9 ± 0.6 |

* * *

OCC1(O)C=CCC1

| product | reaction energy (kcal/mol) |
|---|---|
| C=O.OC1=CCCC1 | 18.6 ± 0.3 |
| O.OCC1=CC=CC1 | 10.1 ± 0.3 |
| OC[C@]12CCC[C@H]1O2 | 8.0 ± 0.3 |
| O[C@]12CCC[C@H]1OC2 | 6.8 ± 0.3 |
| CO.OC1=CC=CC1 | 21.9 ± 0.3 |
| CC/C=C\C(=O)CO | 1.8 ± 0.3 |

* * *

C=C(Cl)C(C)C.C[C@H]1C[C@@H]1P

| product | reaction energy (kcal/mol) |
|---|---|
| CC(C)[C@](C)(Cl)P[C@H]1C[C@@H]1C | -26.6 ± 0.8 |
| CC(C)[C@H](Cl)CP[C@H]1C[C@@H]1C | -26.7 ± 0.8 |
| CC(C)[C@@H](Cl)C[C@]1(C)C[C@@H]1P | -23.5 ± 0.8 |
| CC(C)[C@](C)(Cl)[C@]1(C)C[C@@H]1P | -20.3 ± 0.8 |

* * *

CB1S[C@H](N)CS[C@@H]1N=O

| product | reaction energy (kcal/mol) |
|---|---|
| CB(S)C(N=O)SCC=N | 14.0 ± 0.7 |
| CB1SC(N)CS/C1=N/O | -15.7 ± 0.7 |
| C=C(N)SB(C)C(S)N=O | 17.3 ± 0.7 |

* * *

CC(Br)C(Cl)Cl.CNN1CC1

| product | reaction energy (kcal/mol) |
|---|---|
| CNNCCC(C)(Br)C(Cl)Cl | -31.8 ± 0.8 |

* * *

C/N=C(\F)[C@H]1C[C@H]1C

| product | reaction energy (kcal/mol) |
|---|---|
| C=CC/C=C(/F)NC | 7.8 ± 0.6 |

* * *

CC1=CCC(C)(CN)C1

| product | reaction energy (kcal/mol) |
|---|---|
| C[C@]12CC[C@](C)(C1)NC2 | -7.6 ± 0.6 |
| C[C@H]1C[C@]2(C)CN[C@H]1C2 | -5.0 ± 0.6 |
| C=N.CC1=CCC(C)C1 | 23.3 ± 0.6 |
| C=C(CN)C/C(C)=C\C | 17.2 ± 0.6 |

* * *

CC1=C(OC(=O)Cl)C1

| product | reaction energy (kcal/mol) |
|---|---|
| CC#CCOC(=O)Cl | -21.6 ± 0.6 |
| CC1=C(Cl)C1.O=C=O | -19.2 ± 0.6 |
| C=C1CC1=O.O=CCl | 18.6 ± 0.6 |

* * *

COC(=O)C[BH2-][N+]12CC1(O)C2=N

| product | reaction energy (kcal/mol) |
|---|---|
| COC(=O)CBN1CC(O)C1=N | -64.5 ± 0.8 |